Easiest reactions found, calculated (electronic energies, gas phase; products apart; closed-shell steps only)

# C[C@@H]1CON(C)[C@](C)(CO)O1
1. CN[C@](C)(CO)O[C@H](C)C=O; activation energy 62.5 ± 2.2 kcal/mol; ΔE = -27.2 ± 0.8 kcal/mol
2. C=O.C[C@@H]1CON(C)[C@@H](C)O1; activation energy 99.9 ± 0.8 kcal/mol; ΔE = 21.8 ± 0.8 kcal/mol
# C#CCC=C=CNC(C)=O
1. C#CC/C=C\C=N\C(C)=O; activation energy 62.9 ± 0.7 kcal/mol; ΔE = -8.4 ± 0.7 kcal/mol
2. C.C#CCC=C=CN=C=O; activation energy 86.9 ± 0.7 kcal/mol; ΔE = 18.2 ± 0.7 kcal/mol